Substituent effects on [R]CS with methyl vinyl ether (addition), calculated (electronic energies, gas phase; relative to separate molecules; lowest routes found; ±0.6 kcal/mol)

R = 4-fluorophenyl: C=COC.Fc1ccc(CS)cc1 → COC(C)SCc1ccc(F)cc1

| R | barrier relative to R = H (kcal/mol) | reaction energy (kcal/mol) |
|---|---|---|
| trifluoromethoxy | -5.3 | -22.8 |
| cyano | -4.8 | -23.9 |
| ethynyl | -2.8 | -22.5 |
| formyl | -2.5 | -22.5 |
| 4-fluorophenyl | -2.3 | -22.5 |
| aminomethyl | -1.9 | -20.6 |
| carboxymethyl | -1.6 | -20.2 |
| dimethylphosphino | -1.6 | -23.1 |
| methoxy | -1.4 | -21.8 |
| cyanomethyl | -0.6 | -21.8 |
| tert-butyl | -0.3 | -22.0 |
| H | 0.0 | -23.0 |
| isopropenyl | 0.1 | -21.5 |
| 2-hydroxyethyl | 0.4 | -21.6 |
| hydroxymethyl | 0.5 | -20.6 |
(R = H: 39.1 kcal/mol)